Isomers by computed energy, kcal/mol (gas phase, electronic energies; best shapes found; machine-learned potential)

| isomer | energy |
|---|---|
| CO[SiH](C)O | 0.0 |
| COC[SiH2]O | 51.6 ± 0.4 |
| CO[SiH2]CO | 56.3 ± 0.3 |

| isomer | energy |
|---|---|
| C=CC[SiH]1C=CCO1 | 0.0 |
| C[C@H]1C=C2CO[Si@@H]2C1 | 25.1 ± 0.6 |
| C#CCO[SiH2]CC=C | 42.7 ± 0.6 |

| isomer | energy |
|---|---|
| C=CCCO[SiH]1C=CC=CO1 | 0.0 |
| c1coc(C2CCO[SiH2]C2)c1 | 12.1 ± 0.8 |
| C=CCCO[SiH2]c1ccco1 | 32.3 ± 0.8 |

| isomer | energy |
|---|---|
| C[C@]1(CO)[C@H](O)CC[C@H]1Cl | 0.0 |
| CC[C@@H](Cl)[C@](C)(C=O)CO | 6.9 ± 0.7 |
| C[C@@H](CO)[C@H](Cl)CCC=O | 8.2 ± 0.7 |

| isomer | energy |
|---|---|
| C[C@]1(F)N[C@@]2(N)CCO[C@H]21 | 0.0 |
| C=C(F)C1OCCC1(N)N | 3.3 ± 0.7 |
| C/C(F)=C/OCCC(=N)N | 4.7 ± 0.7 |
| C=C(F)COCCC(=N)N | 8.2 ± 0.7 |
| C=CC(N)(N)C(O)C(=C)F | 11.0 ± 0.7 |

| isomer | energy |
|---|---|
| CCSC(N)(CC)CO | 0.0 |
| CCSC(C)(CO)NC | 4.6 ± 0.6 |
| CCSC(C)(N)COC | 10.0 ± 0.6 |
| CC[NH2+]C(C)([S-])COC | 29.0 ± 0.6 |